[R]C=C=C with furan ([4+2] cycloaddition): calculated barriers against R (gas phase, no zero-point energy; relative to separate molecules; lowest routes found; ±0.6 kcal/mol)

R = chloromethyl: C=C=CCCl.c1ccoc1 → C=C1[C@H]2C=C[C@H](O2)[C@H]1CCl

barrier, kcal/mol
C=C=Cc1ccc(F)cc1.c1ccoc1 → C=C1[C@H]2C=C[C@H](O2)[C@H]1c1ccc(F)cc1: 20
C=C=CCCl.c1ccoc1 → C=C1[C@H]2C=C[C@H](O2)[C@H]1CCl: 21
C=C=CCl.c1ccoc1 → C=C1[C@H]2C=C[C@H](O2)[C@H]1Cl: 21
C=C=C.c1ccoc1 → C=C1C[C@H]2C=C[C@@H]1O2: 23
C=C=CC(=O)O.c1ccoc1 → C=C1[C@H](C(=O)O)[C@@H]2C=C[C@H]1O2: 17